Calculated reactions, lowest barriers found (gas phase, no zero-point energy; products apart; closed-shell steps only; from a machine-learned potential)

Reactant: O=CB(O)O
Product: OB1OC1O
Barrier: 44.8 ± 0.4 kcal/mol
Reaction energy: 33.1 ± 0.4 kcal/mol

Reactant: O=CB(O)O
Product: C=O.O=BO
Barrier: 75.2 ± 0.3 kcal/mol
Reaction energy: 26.5 ± 0.3 kcal/mol

---

Reactant: O=Cc1ccc(C(F)(F)F)cc1
Product: O=C=C1C=CC(C(F)(F)F)C=C1
Barrier: 96.9 ± 0.9 kcal/mol
Reaction energy: 29.0 ± 0.8 kcal/mol

Reactant: O=Cc1ccc(C(F)(F)F)cc1
Product: O=CC1(F)C=CC(=C(F)F)C=C1
Barrier: 107.3 ± 0.9 kcal/mol
Reaction energy: 47.2 ± 0.8 kcal/mol

---

Reactant: C=O
Product: [C-]#[O+].[H][H]
Barrier: 86.4 ± 0.2 kcal/mol
Reaction energy: 5.2 ± 0.2 kcal/mol

---

Reactant: O=Cc1ccco1
Product: O=c1cccco1
Barrier: 72.8 ± 0.3 kcal/mol
Reaction energy: -11.4 ± 0.3 kcal/mol

Reactant: O=Cc1ccco1
Product: C1=CC2OC=C2O1
Barrier: 75.7 ± 0.3 kcal/mol
Reaction energy: 68.3 ± 0.3 kcal/mol

Reactant: O=Cc1ccco1
Product: O=C=C/C=C\C=O
Barrier: 82.6 ± 0.3 kcal/mol
Reaction energy: 14.8 ± 0.3 kcal/mol

Reactant: O=Cc1ccco1
Product: O=C=C1C=CCO1
Barrier: 83.4 ± 0.3 kcal/mol
Reaction energy: 32.9 ± 0.3 kcal/mol

Reactant: O=Cc1ccco1
Product: O=CC=C=CC=O
Barrier: 91.3 ± 0.3 kcal/mol
Reaction energy: 29.6 ± 0.3 kcal/mol

Reactant: O=Cc1ccco1
Product: [C-]#[O+].c1ccoc1
Barrier: 91.8 ± 0.3 kcal/mol
Reaction energy: 3.9 ± 0.3 kcal/mol

Reactant: O=Cc1ccco1
Product: C=C=CC(=O)C=O
Barrier: 94.8 ± 0.3 kcal/mol
Reaction energy: 32.9 ± 0.3 kcal/mol

Reactant: O=Cc1ccco1
Product: O=C=C=CCC=O
Barrier: 104.1 ± 2.0 kcal/mol
Reaction energy: 36.8 ± 0.3 kcal/mol